Isomers by computed energy, kJ/mol (electronic energies, gas phase; best shapes found; ±3 kJ/mol)

COC/C=C(\O)CC(C)=O  0
COC/C=C(\O)CCC=O  26
COC/C=C(\O)CC1CO1  119

C/C=C\C(=O)CCCl  0
C=C/C=C(\O)CCCl  31
OC1(CCCl)C=CC1  87
C/C=C/[C@@]1(O)C[C@H]1Cl  92

C/C=C(/CC)C(=O)F  0
C/C=C/CCC(=O)F  3
C/C=C1/CCC1(O)F  102

CCC/C=C/C(O)=C/CN  0
NCCC(=O)CC1CCC1  9
NC/C=C(\O)CC1CCC1  36

CCC(=O)CC(F)(F)F  0
C/C=C(\O)CC(F)(F)F  37
C/C=C(\O)C(F)(F)CF  103

O=C(/C=C\CO)CC(F)F  0
O=C/C=C\C(O)CC(F)F  6
CO/C=C/C(=O)CC(F)F  10
OC/C=C/C(O)=C/C(F)F  32
O/C(=C\C1CO1)CC(F)F  63
OCC=C=C(O)CC(F)F  97

O=C1CCC(O)(CS)O1  0
O=C(O)CC/C(O)=C/S  43
O=C1CCC(O)(O)C1S  48
OC1(O)CC/C(=C/S)O1  87
OC1=CCC(O)(O)C1S  92
O=C1CC[C@@H](O)O[C@@H]1S  107
C=C(O)OC(S)C(=C)O  222

NCCC(=O)CB(O)O  0
NCC/C(O)=C/B(O)O  20
OB(O)CC1(O)CCN1  58

CCCC(=O)CNC(C)=O  0
CC/C=C(\O)CNC(C)=O  34
CC[C@@H]1C(=O)CN[C@]1(C)O  46
CCCC(=O)C/N=C(/C)O  57
CC[C@@H]1O[C@@H](C)NCC1=O  90
CC/C=C1/CNC(C)(O)O1  91
CC/C=C(\O)C/N=C(\C)O  100
CCC/C(O)=C\N=C(\C)O  101

O=CCC1(O)CCCO1  0
O=CC/C(O)=C/CCO  58
O=C1C[C@@H](O)[C@H]1CCO  68